Calculated relative energies of isomers, kcal/mol (gas phase, no zero-point energy; best shapes found; machine-learned potential, ±0.6 kcal/mol)

CC1=NCCC1S < CC(=S)N1CCC1 < CC(=S)C1CCN1 < C=CC(C)(S)N=C < C[C@]1(S)[C@H]2CCN21
0, 14, 27, 28, 42

---

C=C1NBN(O)C(COC)O1 < BNC1(C)ON=C(COC)O1 < BN=C(C)O/C(COC)=N\O < BNC(=C)O/C(COC)=N\O < BNC(=C)O/C(=C\OC)NO
0, 9, 30, 34, 48